Computed reactant, transition state and product (electronic energies, gas phase; machine-learned potential, ±0.8 kcal/mol)

C=C=CC(N)(Cl)/C(F)=C(/C)Cl → C=C=C=C(N)/C(F)=C(/C)Cl.Cl (loss of hydrogen chloride)

19
reactant, positions in Å
C -0.171 -1.824 -3.035
C -0.396 -0.855 -2.190
C -0.614 0.132 -1.360
C -0.966 -0.091 0.080
N -1.206 -1.451 0.356
Cl -2.519 0.963 0.335
C -0.018 0.448 1.111
F -0.423 0.062 2.344
C 1.089 1.191 1.062
C 1.858 1.608 2.272
Cl 1.750 1.777 -0.421
H 0.830 -2.200 -3.192
H -0.979 -2.274 -3.596
H -0.595 1.153 -1.707
H -1.865 -1.852 -0.295
H -1.513 -1.598 1.306
H 2.890 1.268 2.187
H 1.870 2.695 2.339
H 1.417 1.199 3.173

19
transition state, 27 kcal/mol above the reactant
C -0.099 -1.387 -3.390
C -0.396 -0.803 -2.257
C -0.613 -0.133 -1.163
C -0.632 -0.629 0.162
N -1.484 -1.578 0.508
Cl -1.578 2.599 -0.858
C 0.108 -0.019 1.243
F -0.297 -0.462 2.461
C 1.096 0.895 1.218
C 1.689 1.477 2.454
Cl 1.759 1.461 -0.242
H 0.884 -1.275 -3.826
H -0.828 -1.988 -3.913
H -0.996 1.077 -1.149
H -2.075 -1.974 -0.203
H -1.621 -1.824 1.473
H 2.772 1.374 2.423
H 1.455 2.542 2.481
H 1.298 0.999 3.345

19
product, +13 kcal/mol relative to the reactant
C -0.467 -0.301 -3.558
C -0.492 -0.630 -2.275
C -0.498 -0.888 -1.041
C -0.502 -1.181 0.262
N -1.069 -2.340 0.774
Cl -1.166 2.668 -0.663
C 0.113 -0.301 1.258
F -0.520 -0.382 2.457
C 1.153 0.537 1.181
C 1.593 1.432 2.289
Cl 2.087 0.649 -0.260
H 0.017 0.610 -3.878
H -0.929 -0.932 -4.304
H -0.888 1.470 -1.028
H -1.728 -2.787 0.160
H -1.396 -2.262 1.722
H 2.631 1.222 2.548
H 1.532 2.469 1.961
H 0.969 1.298 3.166

Bond lengths, start to saddle to product (Å; atoms in order): C3-H14 1.08, 1.27, 2.39; C4-Cl6 1.89, 3.52, 4.01; Cl6-H14 2.81, 1.66, 1.28